Calculated relative energies of isomers, kcal/mol (gas phase, electronic energies; best shapes found; ±0.6 kcal/mol)

CC(=O)[C@@H]1CC[C@@H](c2cccs2)C1  0.0
O=CC[C@@H]1CC[C@@H](c2cccs2)C1  7.7
c1csc([C@@H]2CC[C@@H]([C@H]3CO3)C2)c1  29.2

NC(=O)C1CCCC1  0.0
N=C(O)C1CCCC1  11.4
NC(O)=C1CCCC1  22.1
N[C@@]1(O)[C@@H]2CCC[C@@H]21  34.9
N[C@]1(O)[C@@H]2CC[C@H]1C2  35.6